Calculated reactions (gas phase, electronic energies; closed-shell steps only; from a machine-learned potential)

CC(C)N(C)/C(O)=N/C(=S)S
1. CC(C)N(C)C(=O)N=C(S)S; activation energy 23 ± 3 kJ/mol
2. CC(C)N(C)C(=O)NC(=S)S; activation energy 117 ± 3 kJ/mol
3. C/N=C(\O)NC(=S)S.C=CC; activation energy 237 ± 3 kJ/mol
4. C=CC.CN/C(O)=N/C(=S)S; activation energy 334 ± 3 kJ/mol

* * *

C[C@H]1S[C@]1(C)CN
1. C/C(S)=C(\C)CN; activation energy 227 ± 9 kJ/mol
2. C/C(=C/N)C(C)S; activation energy 233 ± 2 kJ/mol
3. C=C(CN)C(C)S; activation energy 234 ± 2 kJ/mol
4. C[C@H]1SC[C@]1(C)N; activation energy 246 ± 2 kJ/mol
5. CC(C)(C=S)CN; activation energy 248 ± 2 kJ/mol
6. C=CC(C)(S)CN; activation energy 256 ± 2 kJ/mol
7. CC(=S)C(C)CN; activation energy 260 ± 9 kJ/mol
8. C=N.C[C@H]1S[C@H]1C; activation energy 397 ± 2 kJ/mol

* * *

CN(C#CBr)C(C)(C)O
1. CC(C)=O.CN=C=CBr; activation energy 134 ± 3 kJ/mol
2. CC(C)=O.CNC#CBr; activation energy 193 ± 3 kJ/mol
3. C=C(C)O.CN=C=CBr; activation energy 197 ± 3 kJ/mol
4. CN1[C][C@H](Br)C[C@@]1(C)O; activation energy 228 ± 3 kJ/mol
5. CC(C)=[N+](C)/[C-]=C(\O)Br; activation energy 236 ± 3 kJ/mol

* * *

COC1=CC1CP
1. CO[C]/C=C\CP; activation energy 126 ± 2 kJ/mol
2. CO[C@H]1[C@@H]2CP[C@@H]21; activation energy 165 ± 9 kJ/mol
3. C=P.COC1C=C1; activation energy 186 ± 2 kJ/mol

* * *

OCC(F)CCCl
1. F.OC/C=C/CCl; activation energy 250 ± 2 kJ/mol
2. C=CC(F)CO.Cl; activation energy 267 ± 2 kJ/mol
3. F.O/C=C\CCCl; activation energy 268 ± 2 kJ/mol
4. F.O/C=C/CCCl; activation energy 287 ± 2 kJ/mol
5. C=C(F)CCCl.O; activation energy 328 ± 2 kJ/mol
6. C=CF.C=O.CCl; activation energy 446 ± 2 kJ/mol
7. OC(F)CCCCl; activation energy 469 ± 2 kJ/mol

* * *

C=CC1=C2C(=C)NCC2(Cl)C1
1. ClC12CNC3=C1C(=CCC3)C2; activation energy 101 ± 3 kJ/mol
2. C=CC1(Cl)CC2=C1C(=C)NC2; activation energy 191 ± 3 kJ/mol
3. C=CC1=C2[C-](C)[NH+]=CC2(Cl)C1; activation energy 353 ± 3 kJ/mol